Isomers, calculated energies in kcal/mol (gas phase, electronic energies; best shapes found; ±0.4 kcal/mol)

[BH2-]=NC(O)=[Si]=[SH+] < B[Si]1(S)NC1=O < B[Si](=S)C(=N)O < B[Si]1(S)N=C1O
0.0, 13.7, 14.0, 23.6

C=C=C(CC)NC=O < CCC#CCOC=N < CCC1=C=COC1N
0.0, 16.0, 44.1